Calculated start, saddle point and product (gas phase, electronic energies; from a machine-learned potential, ±0.7 kcal/mol)

C#C/C(O)=C/C(Cl)C=S → C#CC(=O)[C@@H]1[C@H](S)[C@H]1Cl

14
reactant, positions in Å
C 0.97 3.31 0.17
C 0.74 2.14 0.27
C 0.47 0.74 0.39
O 0.58 0.28 1.66
C 0.17 -0.01 -0.68
C -0.06 -1.49 -0.57
Cl 0.18 -2.29 -2.15
C -1.46 -1.74 -0.08
S -1.80 -1.98 1.48
H 1.18 4.35 0.08
H 0.13 -0.57 1.75
H 0.05 0.46 -1.65
H 0.65 -1.94 0.12
H -2.23 -1.68 -0.84

14
transition state, 17.5 kcal/mol above the reactant
C 0.63 3.25 0.18
C 0.53 2.06 0.33
C 0.44 0.63 0.48
O 0.61 0.14 1.65
C 0.07 -0.14 -0.63
C 0.22 -1.64 -0.65
Cl 0.43 -2.33 -2.24
C -1.14 -1.40 -0.16
S -1.55 -1.57 1.49
H 0.71 4.30 0.06
H -0.20 -0.72 1.80
H -0.16 0.35 -1.56
H 0.91 -2.05 0.08
H -1.92 -1.31 -0.90

14
product, 0.5 kcal/mol relative to the reactant
C 0.64 3.29 0.04
C 0.60 2.10 0.27
C 0.55 0.67 0.51
O 1.00 0.18 1.52
C -0.10 -0.13 -0.55
C 0.26 -1.60 -0.63
Cl 0.49 -2.31 -2.21
C -1.09 -1.24 -0.17
S -1.69 -1.54 1.48
H 0.69 4.33 -0.15
H -0.55 -1.24 2.10
H -0.31 0.37 -1.48
H 0.97 -1.95 0.11
H -1.88 -1.37 -0.89

Bond lengths, start to saddle to product (Å; atoms in order): O4–H11 0.97, 1.19, 2.18; C5–C8 2.44, 1.81, 1.54; S9–H11 2.41, 1.62, 1.34


C=CCC(=O)SCCCO → C=CCC(=O)OCCCS

22
reactant, positions in Å
C -0.15 0.51 -2.43
C -0.91 -0.21 -1.34
O -2.02 0.09 -0.98
S 0.04 -1.49 -0.55
C -1.03 -1.81 0.88
C 0.53 1.70 -1.82
C 1.85 1.84 -1.75
C -0.99 -0.73 1.96
C 0.40 -0.44 2.53
O 1.14 0.50 1.76
H 0.58 -0.16 -2.89
H -0.88 0.82 -3.18
H -0.69 -2.77 1.27
H -2.04 -1.93 0.49
H -0.12 2.44 -1.38
H 2.52 1.10 -2.18
H 2.30 2.70 -1.27
H -1.64 -1.07 2.77
H -1.41 0.20 1.57
H 0.96 -1.38 2.65
H 0.29 0.01 3.51
H 1.23 0.15 0.87

22
transition state, 46.5 kcal/mol above the reactant
C 0.57 0.95 -1.52
C -0.36 0.55 -0.42
O -1.32 1.10 -0.00
S -0.57 -1.81 -1.16
C -1.31 -2.49 0.38
C 1.03 2.37 -1.31
C 2.31 2.71 -1.18
C -1.51 -1.42 1.46
C -0.24 -0.67 1.84
O 0.56 -0.23 0.70
H 1.41 0.26 -1.58
H -0.01 0.86 -2.44
H -0.67 -3.29 0.75
H -2.28 -2.92 0.14
H 0.25 3.12 -1.27
H 3.10 1.98 -1.21
H 2.59 3.75 -1.04
H -1.87 -1.89 2.37
H -2.27 -0.72 1.13
H 0.44 -1.30 2.41
H -0.47 0.22 2.42
H 0.58 -1.06 0.03

22
product, -4.1 kcal/mol relative to the reactant
C 0.80 1.33 -1.08
C -0.08 0.87 0.05
O -1.05 1.45 0.45
S -0.76 -2.64 -1.42
C -1.33 -2.88 0.29
C 1.17 2.77 -0.93
C 2.43 3.21 -0.95
C -1.67 -1.62 1.07
C -0.47 -0.86 1.61
O 0.35 -0.30 0.56
H 1.68 0.70 -1.16
H 0.20 1.19 -1.99
H -0.59 -3.48 0.83
H -2.22 -3.50 0.18
H 0.35 3.47 -0.78
H 3.26 2.52 -1.09
H 2.66 4.25 -0.84
H -2.27 -1.90 1.93
H -2.28 -0.95 0.46
H 0.20 -1.52 2.15
H -0.80 -0.05 2.26
H 0.39 -2.02 -1.12

Bond lengths, start to saddle to product (Å; atoms in order): C2–S4 1.78, 2.48, 3.86; O10–H22 0.96, 1.07, 2.41; C2–O10 3.79, 1.64, 1.35; S4–H22 2.48, 1.82, 1.34